Computed barriers and reaction energies (gas phase, no zero-point energy; relative to separate molecules; products apart, ions in contact; ±0.7 kcal/mol)

reactant: C=C/[N:1]=C/C.N=C1[CH2:2][C:3]1=[NH:4]
product: C=C/[NH+:1]=C/C.[NH-]C(=[CH2:2])[C:3]#[N:4]
bonds: broken C2–C3, N4–H5; formed N1–H5
barrier: 16.4 kcal/mol
reaction energy: -13.7 kcal/mol

reactant: C=C/N=C/C.N=C1C(=[NH:2])[CH2:1]1
product: C=C/N=C/C.N=C1C([NH2:2])=[CH:1]1
bonds: broken C1–H3; formed N2–H3
barrier: 24.3 kcal/mol
reaction energy: -8.7 kcal/mol